Calculated reaction energies (gas phase, electronic energies; closed-shell steps only; from a machine-learned potential, ±3 kJ/mol)

CC(=S)N1CC[NH:2]C[CH2:1]1>>CC(=S)N1CC[NH2+:2]C[CH-:1]1
broken C1-H3; formed N2-H3
reaction energy +258 kJ/mol

CC(=[S:1])[N:2]1CCN[CH2:3][CH2:4]1>>C/C([SH:1])=[N:2]\CCN[CH:3]=[CH2:4]
broken N2-C4, C3-H5; formed S1-H5
reaction energy +88 kJ/mol

S=C([CH3:1])[N:2]1CCNCC1>>[S-]C(=[CH2:1])[NH+:2]1CCNCC1
broken C1-H3; formed N2-H3
reaction energy +136 kJ/mol

C[C:1](N1CCNC[CH2:3]1)=[S:2]>>C[C@@:1]1([SH:2])N2CCNC[C@H:3]21
broken C3-H4; formed C1-C3, S2-H4
reaction energy +126 kJ/mol